Calculated reaction energies (gas phase, no zero-point energy; reactants and products apart; ±0.03 eV)

reaction, reaction energy (eV)
NC1=COCC1.NCC=O -> N=C1CCO[C@H]1[C@@H](O)CN | -1.03
NC1=COCC1.NCC=O -> NCCOC1OCC=C1N | -0.68
NC1=COCC1.NCC=O -> N[C@H]1CCO[C@@H]1NCC=O | -0.84
NC1=COCC1.NCC=O -> CN.O=CNC1=COCC1 | -0.53
NC1=COCC1.NCC=O -> C=CO[C@]1(N)CCO[C@@H]1N | -0.78